Computed barriers and reaction energies (electronic energies, gas phase; reactants and products apart; from a machine-learned potential, ±0.8 kcal/mol)

C/C(F)=N/[NH2:1].CCC(N=[CH2:2])=[NH:3] → CC/C(=N/[CH2:2][NH:1]/N=C(/C)F)[NH2:3] (addition): broken N1-H4; formed N1-C2, H4-N3; energy change -24 kcal/mol   barrier 8 kcal/mol

C/[C:1](F)=N/[NH2:2].CCC(=N)[N:4]=[CH2:3] → CCC(=N)[NH:4][CH2:3][C:1](C)(F)N=[NH:2] (addition): broken N2-H5; formed C1-C3, H5-N4; energy change -21 kcal/mol   barrier 36 kcal/mol

C/[C:1](=N/N)[F:2].C=NC(CC)=[NH:3] → C=N/C(CC)=[N:3]\[C:1](C)=N/N.[FH:2] (exchange): broken C1-F2, N3-H4; formed C1-N3, F2-H4; energy change -9 kcal/mol   barrier 39 kcal/mol

C/[C:1](F)=[N:2]/N.C=NC(=[NH:3])[CH2:4]C → C=N/C([NH:3][C:1](C)(F)[NH:2]N)=[CH:4]\C (addition): broken C4-H5; formed C1-N3, N2-H5; energy change -5 kcal/mol   barrier 49 kcal/mol